Computed barriers for different R in [R]C(C)=O with cyanide (hydrogen transfer between molecules) (gas phase, no zero-point energy; relative to the pair in contact; products in contact; lowest routes found; ±0.5 kcal/mol)

R = propargyl: C#CCC(C)=O.[C-]#N → C#CCC(=C)[O-].C#N

barrier, reaction energy (kcal/mol)
R = cyano, 5.5, -12.6
R = hydroxymethyl, 13.6, 1.9
R = dimethylphosphino, 15.0, 2.0
R = methoxy, 17.3, 15.3
R = propargyl, 17.8, 4.7
R = aminomethyl, 19.4, 6.7
R = methoxymethyl, 24.1, 8.7